Calculated reactions (electronic energies, gas phase; relative to separate molecules)

O=CC1=CC2=[N:1]C1=[C:2]=CP2 → O=CC1=C2[N:1]3C(=C1)PC=[C:2]23 (ring closure (ring of 3)): formed N1–C2; Ea = 7 ± 1 kcal/mol

O=CC1=C[C:1]2=[N:2][C:3]1=C=C[PH:4]2 → O=C/C(=C/[C:1]#[N:2])[C:3]#CC=[PH:4] (rearrangement): broken C1–P4, N2–C3; Ea = 26 ± 2 kcal/mol

O=[CH:1]C1=CC2=NC1=[C:2]=CP2 → O=[C:1]=C1C=C2N=C1[CH:2]=CP2 ([1,7] hydrogen shift): broken C1–H3; formed C2–H3; Ea = 36 ± 1 kcal/mol

COc1cc[c:1](C=N)cc1.C[S+](C)[CH2-:2] → CO[C-]1C=C[C:1](C=N)([CH2:2][S+](C)C)C=C1 (addition): formed C1–C2; Ea = 37 ± 1 kcal/mol

S=C[C:1]#C[O:2][CH:3]1C=[CH:4]C1 → S=C[C:1](=C=[O:2])[CH:4]1C=[CH:3]C1 ([3,3] sigmatropic shift): broken O2–C3; formed C1–C4; Ea = 15 ± 1 kcal/mol

S=C[C:1]#C[O:2][CH:3]1C[CH:5]=[CH:4]1 → S=C[C:1](=C=[O:2])[C@@H:4]1[C@@H:3]2C[C@@H:5]21 (rearrangement): broken O2–C3; formed C1–C4, C3–C5; Ea = 28 ± 1 kcal/mol

S=CC#CO[CH:1]1C=C[CH2:2]1 → S=CC#CO/[CH:1]=C/C=[CH2:2] (ring opening): broken C1–C2; Ea = 36 ± 1 kcal/mol

C(C=[S:1])#[C:2]O[CH:3]1C=CC1 → C(=C[SH:1])=[C:2]1O[C:3]12C=CC2 (rearrangement): broken C3–H4; formed S1–H4, C2–C3; Ea = 62 ± 1 kcal/mol